Calculated reactions (gas phase, electronic energies; products apart; closed-shell steps only; from a machine-learned potential)

C[C@@H:1]1[CH2:2][C@:3](N)(CCN)[O:4]1 → C[CH:1]=[O:4].NCC[C:3](N)=[CH2:2] (retro-[2+2] cycloaddition): broken C1–C2, C3–O4; energy change 43 ± 3 kJ/mol   barrier 165 ± 3 kJ/mol

C[C@@H:1]1[CH2:2][C@:3](N)(CCN)[O:4]1 → C[CH:1]=[CH2:2].NCC[C:3](N)=[O:4] (retro-[2+2] cycloaddition): broken C1–O4, C2–C3; energy change -28 ± 3 kJ/mol   barrier 217 ± 3 kJ/mol

BN(N)C(=[S:1])[C:2]1(Cl)[CH2:3][CH2:4]1 → BN(N)/C([SH:1])=[C:2](\Cl)[CH:3]=[CH2:4] (rearrangement): broken C2–C4, C3–H5; formed S1–H5; energy change -2 ± 3 kJ/mol   barrier 215 ± 9 kJ/mol

Cl[C:4]1(C(N([BH2:1])[NH2:2])=[S:3])C[CH2:5]1 → Cl/[C:4](C[CH3:5])=C1\[N+](=[NH:2])[BH2-:1][S:3]1 (rearrangement): broken N2–H6, C4–C5; formed B1–S3, C5–H6; energy change 5 ± 3 kJ/mol   barrier 308 ± 9 kJ/mol

ClC1([C:3](N([BH2:1])[NH2:2])=[S:4])CC1 → ClC1([CH:3]2[N+](=[NH:2])[BH2-:1][S:4]2)CC1 (rearrangement): broken N2–H5; formed B1–S4, C3–H5; energy change 46 ± 3 kJ/mol   barrier 331 ± 9 kJ/mol

C/C(N)=[C:1]1\C[CH2:2][S:3]1 → CC(=[NH2+])[C:1]1([S-:3])C[CH2:2]1 ([1,2] shift of a group): broken C2–S3; formed C1–C2; energy change 77 ± 2 kJ/mol   barrier 178 ± 9 kJ/mol

C/C(=C1\CC[S:2]1)[NH2:1] → CC([C-]1CC[SH+:2]1)=[NH:1] ([1,4] hydrogen shift): broken N1–H3; formed S2–H3; energy change 214 ± 2 kJ/mol   barrier 233 ± 2 kJ/mol

CC[C@](N)([C@@H](N)NO)[NH:1][S:2][NH2:3] → CC[C@](N)([C@@H](N)NO)[N:1]=[S:2].[NH3:3] (loss of ammonia): broken N1–H4, S2–N3; formed N3–H4; energy change 110 ± 9 kJ/mol   barrier 229 ± 3 kJ/mol

CC[C@@:1]([C@@H](N)NO)([NH2:2])[NH:3]SN → CC[C:1](C(N)NO)=[NH:2].NS[NH2:3] (fragmentation): broken C1–N3, N2–H4; formed N3–H4; energy change 70 ± 3 kJ/mol   barrier 242 ± 3 kJ/mol

CC[C@@](N)(NSN)[C@@H:1]([NH2:2])[NH:3]O → CCC(N)(NSN)/[CH:1]=[N:3]/O.[NH3:2] (loss of ammonia): broken C1–N2, N3–H4; formed N2–H4; energy change 32 ± 3 kJ/mol   barrier 245 ± 3 kJ/mol

CC[C@@](N)(NSN)[C@@H:1](N)[NH:2][OH:3] → CCC(N)(NSN)[C:1](N)=[NH:2].[OH2:3] (loss of water): broken C1–H4, N2–O3; formed O3–H4; energy change -145 ± 3 kJ/mol   barrier 259 ± 3 kJ/mol

C[CH2:1][C@@:2](NSN)([C@@H](N)NO)[NH2:3] → C[CH3:1].NSN[C:2](C(N)NO)=[NH:3] (loss of ethane): broken C1–C2, N3–H4; formed C1–H4; energy change 52 ± 3 kJ/mol   barrier 392 ± 3 kJ/mol

C[CH:1]=C=[C:2]1C(=S)O[P:3]1[SH:4] → C[CH2:1]C#[C:2]C(=S)O[P:3]=[S:4] (rearrangement): broken C2–P3, S4–H5; formed C1–H5; energy change -10 ± 3 kJ/mol   barrier 125 ± 3 kJ/mol

CC=C=[C:1]1C(=[S:2])O[P:3]1[SH:4] → CC=C=[C:1]=C(O[P:3]=[S:4])[SH:2] (rearrangement): broken C1–P3, S4–H5; formed S2–H5; energy change 49 ± 3 kJ/mol   barrier 142 ± 3 kJ/mol

CC=C=C1C(=S)[O:1][P:2]1[SH:3] → CC=C=C(C(=S)[OH:1])[P:2]=[S:3] (rearrangement): broken O1–P2, S3–H4; formed O1–H4; energy change 11 ± 3 kJ/mol   barrier 152 ± 3 kJ/mol

CC=C=[C:1]1[C:2](=S)[O:3][P:4]1S → CC=C=[C:1]=[C:2]=S.S[P:4]=[O:3] (retro-[2+2] cycloaddition): broken C1–P4, C2–O3; energy change 98 ± 3 kJ/mol   barrier 160 ± 3 kJ/mol

CC=C=[C:1]1C(=S)O[P:2]1[SH:3] → CC=C=[CH:1]C(=S)O[P:2]=[S:3] (rearrangement): broken C1–P2, S3–H4; formed C1–H4; energy change -26 ± 3 kJ/mol   barrier 198 ± 3 kJ/mol

S=C1O[P:3](S)[C:2]1=C=C[CH3:1] → S=C(O[PH:3]S)[C:2]#CC=[CH2:1] (rearrangement): broken C1–H4, C2–P3; formed P3–H4; energy change 57 ± 3 kJ/mol   barrier 249 ± 3 kJ/mol

C=CO[C:1](C)([CH3:2])[Cl:3] → C=CO[C:1](C)=[CH2:2].[ClH:3] (loss of hydrogen chloride): broken C1–Cl3, C2–H4; formed Cl3–H4; energy change 84 ± 2 kJ/mol   barrier 166 ± 2 kJ/mol

C[C:3](Cl)([O:2]C=[CH2:1])[CH3:4] → C([CH3:1])=[O:2].C[C:3](Cl)=[CH2:4] (loss of acetaldehyde): broken O2–C3, C4–H5; formed C1–H5; energy change 43 ± 2 kJ/mol   barrier 213 ± 2 kJ/mol

C=CO[C:1](C)([CH3:2])[Cl:3] → C=CO[CH:1](C)[CH2:2][Cl:3] (rearrangement): broken C1–Cl3, C2–H4; formed C1–H4, C2–Cl3; energy change 22 ± 2 kJ/mol   barrier 300 ± 2 kJ/mol

CC(Cl)(O[CH:2]=[CH2:1])[CH3:3] → C[C@@]1(Cl)O[C@@H:2]([CH3:1])[CH2:3]1 (rearrangement): broken C3–H4; formed C1–H4, C2–C3; energy change -10 ± 2 kJ/mol   barrier 398 ± 2 kJ/mol